Easiest reactions found, calculated (gas phase, electronic energies; reactants and products apart; closed-shell steps only; from a machine-learned potential, ±2 kJ/mol)

# C1=CCC=C1.CC(Cl)C(F)(F)F

| product | barrier (kJ/mol) | reaction energy (kJ/mol) | kind |
|---|---|---|---|
| C[C@@](Cl)([C@@H]1C=CCC1)C(F)(F)F | 217 | -83 | addition |
| C[C@@](Cl)([C@H]1C=CCC1)C(F)(F)F | 227 | -83 | addition |
| FC(F)(F)[C@@H](Cl)C[C@H]1C=CCC1 | 248 | -78 | addition |
| C[C@@H]([C@H]1CC=C[C@@H]1Cl)C(F)(F)F | 288 | -93 |  |


# CCCl.c1cc[nH]c1

| product | barrier (kJ/mol) | reaction energy (kJ/mol) | kind |
|---|---|---|---|
| CCc1ccc[nH]1.Cl | 247 | -28 |  |
| C[C@@H](Cl)[C@@H]1C=CCN1 | 274 | 10 | addition |
| ClCCC1C=CCN1 | 295 | 19 | addition |


# CCn1ocnoo1.CO/C(Br)=C\O

| product | barrier (kJ/mol) | reaction energy (kJ/mol) | kind |
|---|---|---|---|
| CCN1OON[C@@H]([C@@](Br)(C=O)OC)O1 | 123 | -34 | addition |


# C[C@@H]1C[C@@H](C)C1(CBr)[C@H](O)F

| product | barrier (kJ/mol) | reaction energy (kJ/mol) | kind |
|---|---|---|---|
| C[C@@H]1C[C@@H](C)C1(C=O)CBr.F | 192 | 46 | loss of hydrogen fluoride |


# Br.CP(C)CCCl

| product | barrier (kJ/mol) | reaction energy (kJ/mol) | kind |
|---|---|---|---|
| CP(C)CCBr.Cl | 206 | -8 |  |


# BO.OCCCCCl

| product | barrier (kJ/mol) | reaction energy (kJ/mol) | kind |
|---|---|---|---|
| OBOCCCCCl.[H][H] | 105 | -117 |  |
| OBC(Cl)CCCO.[H][H] | 191 | 9 |  |
| OBC(CCl)CCO.[H][H] | 195 | 10 |  |
| CCCCO.OBCl | 243 | -154 |  |
| CCCCCl.OBO | 244 | -219 |  |